Calculated reactions and barriers (gas phase, electronic energies; products apart; closed-shell steps only; machine-learned potential)

CC(=[O:1])[O:2][N:3]=[CH2:4] → CC([OH:1])=[O:2].[N:3]#[CH:4] (loss of hydrogen cyanide): broken O2–N3, C4–H5; formed O1–H5; barrier 34.7 ± 0.4 kcal/mol   ΔE -33.1 ± 0.4 kcal/mol

C[C:1](=O)[O:2]N=[CH2:3] → C[C:1](=O)[CH2:3]N=[O:2] ([1,3] shift of a group): broken C1–O2; formed C1–C3; barrier 69.8 ± 0.5 kcal/mol   ΔE 21.7 ± 0.4 kcal/mol

C=NOC([CH3:1])=[O:2] → C=NOC(=[CH2:1])[OH:2] ([1,3] hydrogen shift): broken C1–H3; formed O2–H3; barrier 73.6 ± 0.5 kcal/mol   ΔE 22.0 ± 0.4 kcal/mol

O=[C:2]([CH3:1])[O:3]N=[CH2:4] → N(=[O:3])[CH3:4].O=[C:2]=[CH2:1] (loss of ketene): broken C1–H5, C2–O3; formed C4–H5; barrier 77.5 ± 0.5 kcal/mol   ΔE 46.3 ± 0.4 kcal/mol

* * *

C=CCC(=[O:1])[O:2]/[N:3]=[CH:4]/c1ccco1 → C=CCC([OH:1])=[O:2].c1coc([C:4]#[N:3])c1 (fragmentation): broken O2–N3, C4–H5; formed O1–H5; barrier 36.9 ± 0.9 kcal/mol   ΔE -30.7 ± 0.9 kcal/mol

C=C[CH2:1]C(O/N=C/c1ccco1)=[O:2] → C=C/[CH:1]=C(/O/N=C/c1ccco1)[OH:2] ([1,3] hydrogen shift): broken C1–H3; formed O2–H3; barrier 73.3 ± 0.9 kcal/mol   ΔE 15.1 ± 0.9 kcal/mol

C=C[CH2:1][C:2](=O)[O:3]/N=[CH:4]/c1ccco1 → C=C[CH:1]=[C:2]=O.c1coc([CH2:4]N=[O:3])c1 (fragmentation): broken C1–H5, C2–O3; formed C4–H5; barrier 78.7 ± 0.9 kcal/mol   ΔE 48.2 ± 0.9 kcal/mol

O=C(O/N=C/c1ccco1)[CH2:1]C=[CH2:2] → O=C(O/N=C/c1ccco1)/[CH:1]=C/[CH3:2] ([1,3] hydrogen shift): broken C1–H3; formed C2–H3; barrier 80.8 ± 0.9 kcal/mol   ΔE -4.7 ± 0.9 kcal/mol

C=CCC(=O)O/N=[CH:1]/[c:2]1ccc[o:3]1 → C=CCC(=O)ON=[C:1]=[C:2]=C/C=C\[OH:3] (rearrangement): broken C1–H4, C2–O3; formed O3–H4; barrier 92.5 ± 0.9 kcal/mol   ΔE 46.6 ± 0.9 kcal/mol

* * *

Clc1ccc(CC(=[O:1])[O:2][N:3]=[CH2:4])cc1 → Clc1ccc(CC([OH:1])=[O:2])cc1.[N:3]#[CH:4] (loss of hydrogen cyanide): broken O2–N3, C4–H5; formed O1–H5; barrier 35.2 ± 0.9 kcal/mol   ΔE -32.6 ± 0.9 kcal/mol

C=NOC([CH2:1]c1ccc(Cl)cc1)=[O:2] → C=NO/C(=[CH:1]\c1ccc(Cl)cc1)[OH:2] ([1,3] hydrogen shift): broken C1–H3; formed O2–H3; barrier 69.4 ± 0.9 kcal/mol   ΔE 17.7 ± 0.9 kcal/mol

C=NOC(=O)[CH2:1]c1ccc(Cl)c[cH:2]1 → C=NOC(=O)/[CH:1]=C1\C=CC(Cl)=C[CH2:2]1 ([1,3] hydrogen shift): broken C1–H3; formed C2–H3; barrier 90.2 ± 0.9 kcal/mol   ΔE 27.9 ± 0.9 kcal/mol

* * *

COC/[CH:4]=[N:3]/[O:2]C(CCCl)=[O:1] → COC[C:4]#[N:3].ClCCC([OH:1])=[O:2] (fragmentation): broken O2–N3, C4–H5; formed O1–H5; barrier 35.3 ± 0.8 kcal/mol   ΔE -33.1 ± 0.8 kcal/mol

O=C(CCCl)O/[N:1]=C/[CH2:2][O:3][CH3:4] → O=C(CCCl)O[NH:1]C=[CH2:2].[O:3]=[CH2:4] (loss of formaldehyde): broken C2–O3, C4–H5; formed N1–H5; barrier 57.4 ± 0.8 kcal/mol   ΔE 16.4 ± 0.8 kcal/mol

COC/C=N/OC(=O)[CH2:1][CH2:2][Cl:3] → COC/C=N/OC(=O)[CH:1]=[CH2:2].[ClH:3] (loss of hydrogen chloride): broken C1–H4, C2–Cl3; formed Cl3–H4; barrier 61.4 ± 0.8 kcal/mol   ΔE 19.3 ± 0.8 kcal/mol

COC/C=N/[O:3][C:2](=O)[CH2:1]CCl → COC/C=N/[OH:3].O=[C:2]=[CH:1]CCl (fragmentation): broken C1–H4, C2–O3; formed O3–H4; barrier 76.1 ± 0.8 kcal/mol   ΔE 35.1 ± 0.8 kcal/mol

COC/[CH:4]=N/[O:3][C:2](=O)[CH2:1]CCl → COC[CH2:4]N=[O:3].O=[C:2]=[CH:1]CCl (fragmentation): broken C1–H5, C2–O3; formed C4–H5; barrier 79.5 ± 0.8 kcal/mol   ΔE 49.9 ± 0.8 kcal/mol

* * *

CCC(=[O:1])[O:2]/[N:3]=[CH:4]/C(=O)OC → CCC([OH:1])=[O:2].COC(=O)[C:4]#[N:3] (fragmentation): broken O2–N3, C4–H5; formed O1–H5; barrier 36.0 ± 0.8 kcal/mol   ΔE -28.4 ± 0.8 kcal/mol

CCC(=O)O/N=[CH:1]/C(OC)=[O:2] → CCC(=O)ON=[C:1]=C(OC)[OH:2] ([1,3] hydrogen shift): broken C1–H3; formed O2–H3; barrier 70.8 ± 0.8 kcal/mol   ΔE 43.7 ± 0.8 kcal/mol

CCC(=O)O/N=C/[C:1](=[O:2])[O:3][CH3:4] → CCC(=O)O/N=C/[C:1][OH:2].[O:3]=[CH2:4] (loss of formaldehyde): broken C1–O3, C4–H5; formed O2–H5; barrier 107.6 ± 0.8 kcal/mol   ΔE 84.7 ± 0.8 kcal/mol

* * *

C[C:1](=O)[O:2]/N=C\[CH2:3]c1ccccc1 → C(/N=[O:2])=[CH:3]\c1ccccc1.C[CH:1]=O (loss of acetaldehyde): broken C1–O2, C3–H4; formed C1–H4; barrier 71.4 ± 0.9 kcal/mol   ΔE 43.2 ± 0.9 kcal/mol

C[C:1](=O)[O:2]/N=C\[CH2:3]c1ccccc1 → C(/N=[O:2])=[CH:3]/c1ccccc1.C[CH:1]=O (loss of acetaldehyde): broken C1–O2, C3–H4; formed C1–H4; barrier 75.7 ± 0.9 kcal/mol   ΔE 45.9 ± 2.2 kcal/mol

CC(=O)O/N=C\[CH2:1][c:2]1cccc[cH:3]1 → CC(=O)O/N=C\[C@H:1]1[C@@H:2]2C=CC=C[C@H:3]12 (rearrangement): broken C1–H4; formed C1–C3, C2–H4; barrier 77.2 ± 2.2 kcal/mol   ΔE 34.1 ± 0.9 kcal/mol

* * *

CCC(=[O:1])[O:2]/[N:3]=[CH:4]/C#N → CCC([OH:1])=[O:2].N#C[C:4]#[N:3] (fragmentation): broken O2–N3, C4–H5; formed O1–H5; barrier 36.5 ± 0.6 kcal/mol   ΔE -28.4 ± 0.6 kcal/mol

* * *

C#C/C=N\OC(=O)[CH2:1]S(C)=[O:2] → C#C/C=N\O/C([O-])=[CH:1]/[S+](C)[OH:2] ([1,3] hydrogen shift): broken C1–H3; formed O2–H3; barrier 44.1 ± 0.8 kcal/mol   ΔE 13.2 ± 0.8 kcal/mol

CS(=O)C[C:1](=O)[O:2]/N=C\C#[CH:3] → CS(=O)C[C:1](=O)[CH:3]=C=CN=[O:2] ([1,5] shift of a group): broken C1–O2; formed C1–C3; barrier 49.9 ± 0.8 kcal/mol   ΔE 13.5 ± 0.8 kcal/mol

C#C/C=N\OC([CH2:1]S(C)=O)=[O:2] → C#C/C=N\O/C(=[CH:1]/S(C)=O)[OH:2] ([1,3] hydrogen shift): broken C1–H3; formed O2–H3; barrier 69.6 ± 0.8 kcal/mol   ΔE 13.8 ± 0.8 kcal/mol

C#C/C=N\[O:3][C:2](=O)[CH2:1]S(C)=O → C#C/C=N\[OH:3].CS(=O)[CH:1]=[C:2]=O (fragmentation): broken C1–H4, C2–O3; formed O3–H4; barrier 71.7 ± 0.8 kcal/mol   ΔE 31.7 ± 0.8 kcal/mol

C#C/[CH:4]=N\[O:3][C:2](=O)[CH2:1]S(C)=O → C#C[CH2:4]N=[O:3].CS(=O)[CH:1]=[C:2]=O (fragmentation): broken C1–H5, C2–O3; formed C4–H5; barrier 77.9 ± 0.8 kcal/mol   ΔE 49.3 ± 0.8 kcal/mol

* * *

COC(=O)/[CH:4]=[N:3]/[O:2]C(C)=[O:1] → CC([OH:1])=[O:2].COC(=O)[C:4]#[N:3] (loss of acetic acid): broken O2–N3, C4–H5; formed O1–H5; barrier 35.3 ± 0.7 kcal/mol   ΔE -28.5 ± 0.7 kcal/mol

COC(/[CH:1]=N/OC(C)=O)=[O:2] → COC(=[C:1]=NOC(C)=O)[OH:2] ([1,3] hydrogen shift): broken C1–H3; formed O2–H3; barrier 69.8 ± 0.8 kcal/mol   ΔE 43.6 ± 0.7 kcal/mol

COC(=O)/C=N/OC([CH3:1])=[O:2] → COC(=O)/C=N/OC(=[CH2:1])[OH:2] ([1,3] hydrogen shift): broken C1–H3; formed O2–H3; barrier 74.3 ± 0.7 kcal/mol   ΔE 21.3 ± 0.7 kcal/mol

COC(=O)/[CH:4]=N/[O:3][C:2](=O)[CH3:1] → COC(=O)[CH2:4]N=[O:3].O=[C:2]=[CH2:1] (loss of ketene): broken C1–H5, C2–O3; formed C4–H5; barrier 74.5 ± 0.7 kcal/mol   ΔE 48.5 ± 0.7 kcal/mol

* * *

CC(=O)OCC(=[O:1])[O:2]/[N:3]=[CH:4]\[SiH3:5] → CC(=O)OCC([O:1][SiH3:5])=[O:2].[N:3]#[CH:4] (loss of hydrogen cyanide): broken O2–N3, C4–Si5; formed O1–Si5; barrier 26.8 ± 0.8 kcal/mol   ΔE -53.4 ± 0.8 kcal/mol

[SiH3]/C=N\O[C:1](COC([CH3:3])=[O:4])=[O:2] → [SiH3]/C=N\O[C:1]1([OH:2])COC(=[CH2:3])[O:4]1 (rearrangement): broken C3–H5; formed C1–O4, O2–H5; barrier 63.6 ± 0.8 kcal/mol   ΔE 25.6 ± 0.8 kcal/mol

CC(=O)O[CH2:1]C(O/N=C\[SiH3])=[O:2] → CC(=O)O/[CH:1]=C(\O/N=C\[SiH3])[OH:2] ([1,3] hydrogen shift): broken C1–H3; formed O2–H3; barrier 74.3 ± 0.8 kcal/mol   ΔE 23.7 ± 0.8 kcal/mol

* * *

COC(=O)CC(=[O:1])[O:2]/[N:3]=[CH:4]/[Si](C)(C)C → COC(=O)CC([OH:1])=[O:2].C[Si](C)(C)[C:4]#[N:3] (fragmentation): broken O2–N3, C4–H5; formed O1–H5; barrier 21.5 ± 1.0 kcal/mol   ΔE -44.9 ± 1.0 kcal/mol

* * *

[SiH3]CC(=[O:1])[O:2]/[N:3]=[CH:4]/c1cccs1 → [SiH3]CC([OH:1])=[O:2].c1csc([C:4]#[N:3])c1 (fragmentation): broken O2–N3, C4–H5; formed O1–H5; barrier 38.2 ± 0.8 kcal/mol   ΔE -31.4 ± 0.8 kcal/mol

[SiH3][CH2:1]C(O/N=C/c1cccs1)=[O:2] → [SiH3]/[CH:1]=C(/O/N=C/c1cccs1)[OH:2] ([1,3] hydrogen shift): broken C1–H3; formed O2–H3; barrier 66.2 ± 0.8 kcal/mol   ΔE 17.8 ± 0.8 kcal/mol

O=[C:2]([CH2:1][SiH3])[O:3]/N=C/c1cccs1 → C(=N\[OH:3])/c1cccs1.O=[C:2]=[CH:1][SiH3] (fragmentation): broken C1–H4, C2–O3; formed O3–H4; barrier 69.2 ± 0.8 kcal/mol   ΔE 26.1 ± 0.8 kcal/mol

O=[C:2]([CH2:1][SiH3])[O:3]/N=[CH:4]/c1cccs1 → O=[C:2]=[CH:1][SiH3].c1csc([CH2:4]N=[O:3])c1 (fragmentation): broken C1–H5, C2–O3; formed C4–H5; barrier 72.8 ± 0.8 kcal/mol   ΔE 45.6 ± 0.8 kcal/mol